Calculated reactions, lowest barriers found (gas phase, no zero-point energy; relative to separate molecules; products apart, ions in contact; closed-shell steps only; machine-learned potential)

CB1CCCS1.ClC1C=CO1
  CB1CC[C@@H]([C@@H](O)/C=C/Cl)S1   ΔE -41 ± 1 kcal/mol, activation energy 85 ± 1 kcal/mol

CS/C=N/CC(=C=O)ON
  CS[C@@H]1C(=O)[C@@]2(ON)CN12   ΔE +6 ± 1 kcal/mol, activation energy 28 ± 1 kcal/mol

COC(N)=C=C(C)SC=O
  CO/C(N)=C(\C=O)C(C)=S   ΔE -27 ± 1 kcal/mol, activation energy 27 ± 1 kcal/mol  ([1,3] shift of a group)
  COC(=N)/C=C(/C)SC=O   ΔE -23 ± 1 kcal/mol, activation energy 44 ± 1 kcal/mol  ([1,3] hydrogen shift)
  C/C(SC=O)=C(\C)C(N)=O   ΔE -48 ± 1 kcal/mol, activation energy 52 ± 1 kcal/mol  ([1,3] shift of a group)

OCN1CSC1
  C=[N+](CO)C[S-]   ΔE +14 ± 1 kcal/mol, activation energy 31 ± 1 kcal/mol  (ring opening)
  C1NCS1.C=O   ΔE +20 ± 1 kcal/mol, activation energy 43 ± 1 kcal/mol  (loss of formaldehyde)
  OC[N+]1=CS[CH-]1.[H][H]   ΔE +53 ± 1 kcal/mol, activation energy 71 ± 1 kcal/mol  (loss of hydrogen)
  ON1CCSC1   ΔE +8 ± 1 kcal/mol, activation energy 99 ± 1 kcal/mol

C=C1SC(=O)OC=C1C
  C=C=C(C)C=O.O=C=S   ΔE +16 ± 1 kcal/mol, activation energy 49 ± 1 kcal/mol  (retro-[4+2] cycloaddition)
  CC1=C2CC1OC(=O)S2   ΔE +53 ± 1 kcal/mol, activation energy 78 ± 1 kcal/mol  (ring closure (ring of 4))
  C=C1COC(=O)SC1=C   ΔE +7 ± 1 kcal/mol, activation energy 82 ± 1 kcal/mol  ([1,3] hydrogen shift)

CCC(Cl)CNC
  C/C=C/CNC.Cl   ΔE +21 ± 1 kcal/mol, activation energy 53 ± 1 kcal/mol  (loss of hydrogen chloride)
  CC/C=C/NC.Cl   ΔE +16 ± 1 kcal/mol, activation energy 57 ± 1 kcal/mol  (loss of hydrogen chloride)
  C/C=C\C[NH2+]C.[Cl-]   ΔE +9 ± 1 kcal/mol, activation energy 61 ± 1 kcal/mol  (loss of chloride)
  CNCC(C)CCl   ΔE +2 ± 1 kcal/mol, activation energy 72 ± 1 kcal/mol

CC(C=N)(C=O)NO
  CC(=N)C=N.O=CO   ΔE -39 ± 1 kcal/mol, activation energy 46 ± 1 kcal/mol  (loss of formic acid)
  C[C@@]1(C=N)NO[C@@H]1O   ΔE +8 ± 1 kcal/mol, activation energy 51 ± 1 kcal/mol

C=C(Br)CNN(C)S
  Br.C#CCNN(C)S   ΔE +34 ± 1 kcal/mol, activation energy 70 ± 1 kcal/mol  (loss of hydrogen bromide)
  C=C(Br)CN.C=NS   ΔE -7 ± 1 kcal/mol, activation energy 70 ± 1 kcal/mol

CC(=N)CC1(N)CCO1
  C=C(N)CC(C)=N.C=O   ΔE +15 ± 1 kcal/mol, activation energy 38 ± 1 kcal/mol  (retro-[2+2] cycloaddition)
  CC(=N)CC(=N)CCO   ΔE -5 ± 1 kcal/mol, activation energy 54 ± 1 kcal/mol
  C=C.CC(=N)CC(N)=O   ΔE -7 ± 1 kcal/mol, activation energy 59 ± 1 kcal/mol  (retro-[2+2] cycloaddition)
  CC(=N)/C=C1/CCO1.N   ΔE +19 ± 1 kcal/mol, activation energy 74 ± 1 kcal/mol  (loss of ammonia)
  CC(=N)CC1=CCO1.N   ΔE +29 ± 1 kcal/mol, activation energy 78 ± 1 kcal/mol  (loss of ammonia)

C=C(C)CS.O=C=C=C(N=O)N1OO1
  CC1(CS)CC(=C=O)C(N2OO2)=NO1   ΔE -74 ± 2 kcal/mol, activation energy 7 ± 2 kcal/mol  ([4+2] cycloaddition)
  C=C(CS)CC(O)=C=C(N=O)N1OO1   ΔE -20 ± 2 kcal/mol, activation energy 20 ± 2 kcal/mol  (addition)
  C/C(=C\S)CC(=O)/C=C(\N=O)N1OO1   ΔE -41 ± 2 kcal/mol, activation energy 29 ± 2 kcal/mol  (addition)

CC1=C(F)OC1.NC(N)(O)N=O
  C[C@@H]1CO[C@@]1(F)OC(N)(N)N=O   ΔE -35 ± 1 kcal/mol, activation energy 34 ± 1 kcal/mol  (addition)

CO[C@@H](N)C[C@@H]1CO1
  CO.N=CCC1CO1   ΔE +18 ± 1 kcal/mol, activation energy 57 ± 1 kcal/mol  (loss of methanol)
  COC(N)CCC=O   ΔE -22 ± 1 kcal/mol, activation energy 60 ± 2 kcal/mol
  COC(N)CC(C)=O   ΔE -28 ± 1 kcal/mol, activation energy 62 ± 2 kcal/mol